Computed reactions, easiest found (gas phase, no zero-point energy; products apart; closed-shell steps only; machine-learned potential)

CB(C(C)CO)N(C)C
- C=CC.CB(O)N(C)C: Ea = 36.7 ± 0.7 kcal/mol; energy change -18.2 ± 0.6 kcal/mol  (loss of propene)
- C=C(C)B(C)N(C)C.O: Ea = 67.4 ± 0.6 kcal/mol; energy change +8.5 ± 0.6 kcal/mol  (loss of water)
- C=O.CCB(C)N(C)C: Ea = 86.4 ± 0.7 kcal/mol; energy change +18.3 ± 0.6 kcal/mol  (loss of formaldehyde)


CCC1=C=C(C)CC(=O)C1
- C=C1CC2(O)CC(CC)=C12: Ea = 63.8 ± 0.5 kcal/mol; energy change +33.5 ± 0.4 kcal/mol
- CCC1=C=C(C)[C@H]2O[C@H]2C1: Ea = 82.5 ± 2.0 kcal/mol; energy change +24.1 ± 0.4 kcal/mol